Calculated reaction path (gas phase, electronic energies; ±0.6 kcal/mol)

COC(=O)C(N)(Br)PO → Br.COC(=O)/C(N)=P\O (loss of hydrogen bromide)

16
reactant, positions in Å
C -1.824 1.347 1.388
O -0.898 0.859 0.407
C -0.328 -0.301 0.707
O -0.564 -0.966 1.681
C 0.681 -0.715 -0.352
N 0.840 -2.091 -0.311
Br 2.367 0.328 0.304
P 0.292 -0.194 -2.102
O 0.796 1.339 -2.207
H -2.575 0.593 1.604
H -1.291 1.603 2.300
H -2.274 2.227 0.945
H 0.763 -2.474 0.620
H 1.627 -2.445 -0.830
H 1.431 -0.904 -2.576
H 1.601 1.503 -1.695

16
transition state, 25 kcal/mol above the reactant
C -1.041 1.393 1.696
O -0.797 0.736 0.437
C -0.438 -0.516 0.532
O -0.443 -1.202 1.526
C 0.032 -1.102 -0.789
N 0.186 -2.397 -0.690
Br 2.605 1.256 -0.169
P 0.575 -0.252 -2.281
O 0.112 1.272 -2.128
H -1.811 0.863 2.249
H -0.113 1.416 2.260
H -1.361 2.394 1.434
H 0.056 -2.815 0.225
H 0.521 -2.951 -1.463
H 1.861 -0.088 -1.496
H 0.695 1.704 -1.461

16
product, +10 kcal/mol relative to the reactant
C -0.851 1.495 1.560
O -0.686 0.823 0.299
C -0.379 -0.488 0.400
O -0.326 -1.066 1.456
C -0.072 -1.134 -0.896
N 0.029 -2.518 -0.756
Br 2.947 0.993 0.311
P 0.197 -0.395 -2.406
O -0.168 1.172 -2.271
H -1.673 1.051 2.111
H 0.067 1.419 2.136
H -1.064 2.527 1.309
H 0.366 -2.797 0.153
H 0.480 -3.002 -1.516
H 2.218 0.218 -0.636
H -0.443 1.412 -1.372

Bond lengths, start to saddle to product (Å; atoms in order): C5–Br7 2.09, 3.55, 3.89; P8–H15 1.42, 1.52, 2.76; Br7–H15 3.27, 2.03, 1.42